Loss of ethylene: 12 computed examples (gas phase, electronic energies; products apart; closed-shell steps only)

reaction energy in kJ/mol
CCP(F)/C(C)=C/OC | C=C.COC/C(C)=P\F | 147 ± 3
CCPC(C)=O | C=C.CC(O)=P | 147 ± 2
CCOC(C)([SiH3])N=O | C=C.CC(O)([SiH3])N=O | 56 ± 2
C[Si@]1(Cl)CCO[C@H]1S | C=C.C[Si@]1(Cl)O[C@H]1S | 115 ± 2
CCO/C=C/OCO | C=C.O=CCOCO | 30 ± 1
CCCC(C)OCO | C=C.CC(C)OCO | 105 ± 1
CCO/C(=N/C)C(C)C | C=C.CNC(=O)C(C)C | 13 ± 3
CCC(=O)C(C)(N)N | C=C.CC(N)(N)C=O | 136 ± 2
[BH3-][OH+]CC | C=C.[BH3-][OH2+] | 83 ± 1
CCN=C=C(C)CN | C=C.CC(C#N)CN | -21 ± 2
CCN/C=C(/C)C(C)=O | C=C.CC(=O)/C(C)=C\N | 89 ± 3
CCC1(C)C=CCCC1=O | C=C.CC1=C(O)CCC=C1 | 145 ± 2